Calculated reactions, lowest barriers found (gas phase, electronic energies; products apart, ions in contact; from a machine-learned potential)

{
 "reactant": "ClC1=C2COC2CN1",
 "reactions_kcal_mol": [
  {
   "product": "[O-]CC1=CC[NH+]=C1Cl",
   "barrier": 26.8,
   "reaction_energy": 21.4,
   "error": 2.1,
   "type": "ring opening"
  },
  {
   "product": "C=C1C(Cl)=[NH+]CC1[O-]",
   "barrier": 27.1,
   "reaction_energy": 12.0,
   "error": 0.6,
   "type": "ring opening"
  },
  {
   "product": "OCC1=CCN=C1Cl",
   "barrier": 63.0,
   "reaction_energy": -40.4,
   "error": 0.6
  }
 ]
}


{
 "reactant": "C1=NSC2(CC=N2)O1",
 "reactions_kcal_mol": [
  {
   "product": "C=C/N=c1/ocns1",
   "barrier": 30.5,
   "reaction_energy": -16.0,
   "error": 0.6,
   "type": "ring opening"
  },
  {
   "product": "C=C/N=c1\\ocns1",
   "barrier": 34.0,
   "reaction_energy": -15.5,
   "error": 0.6,
   "type": "ring opening"
  },
  {
   "product": "C#[N+][S-].O=C1CC=N1",
   "barrier": 44.2,
   "reaction_energy": 33.0,
   "error": 0.6,
   "type": "retro-[3+2] cycloaddition"
  },
  {
   "product": "C#N.C=C1OC=NS1",
   "barrier": 57.7,
   "reaction_energy": -0.5,
   "error": 2.1,
   "type": "retro-[2+2] cycloaddition"
  }
 ]
}


{
 "reactant": "CCCC(O)(Cl)NC",
 "reactions_kcal_mol": [
  {
   "product": "CCCC(=O)NC.Cl",
   "barrier": 3.2,
   "reaction_energy": -7.2,
   "error": 0.6,
   "type": "loss of hydrogen chloride"
  },
  {
   "product": "CCC/C(O)=[NH+]/C.[Cl-]",
   "barrier": 10.8,
   "reaction_energy": -4.5,
   "error": 0.6,
   "type": "dissociation"
  },
  {
   "product": "CCC/C(Cl)=N/C.O",
   "barrier": 55.7,
   "reaction_energy": 8.1,
   "error": 0.6,
   "type": "loss of water"
  },
  {
   "product": "CC/C=C(/Cl)NC.O",
   "barrier": 61.2,
   "reaction_energy": 19.7,
   "error": 0.6,
   "type": "loss of water"
  },
  {
   "product": "CC/C=C(\\O)NC.Cl",
   "barrier": 72.1,
   "reaction_energy": 18.0,
   "error": 0.6,
   "type": "loss of hydrogen chloride"
  }
 ]
}